Easiest reactions found, calculated (electronic energies, gas phase; relative to separate molecules; products apart, ions in contact; closed-shell steps only; from a machine-learned potential)

reaction, barrier, reaction energy (kcal/mol)
CCNC(C)(N)OC#CF -> CCNC(C)=[NH2+].[O-]C#CF | 1.6 ± 0.7 | -7.7 ± 0.7
CCNC(C)(N)OC#CF -> CCNC(C)=N.O=C=CF | 3.6 ± 0.7 | -25.1 ± 0.7
C[BH-](C)O[S+](C)C=C=O -> CB(C)O[S+](C)/C=C/[O-] | 4.6 ± 0.6 | -33.8 ± 0.6
N=CC1(ONS)CCCO1 -> N[C@H]1SNO[C@@]12CCCO2 | 34.3 ± 0.7 | -18.2 ± 0.7
N=CC1(ONS)CCCO1 -> N=CC1(O)CCCO1.N=S | 40.8 ± 0.7 | -5.3 ± 2.1
N=CC1(ONS)CCCO1 -> N[C@H]1N(S)O[C@@]12CCCO2 | 44.7 ± 0.7 | -3.0 ± 0.7
N=CC1(ONS)CCCO1 -> N=CC1(O[NH2+][S-])CCCO1 | 45.3 ± 0.7 | 10.8 ± 0.7
N=CC1(ONS)CCCO1 -> N/C=C(\CCC=O)ONS | 56.3 ± 0.7 | 5.8 ± 0.7
N=CC1(ONS)CCCO1 -> N=CC1=CCCO1.ONS | 57.6 ± 0.7 | 19.1 ± 0.7
C1CSSS1 -> C=CSSS | 65.6 ± 2.0 | 14.4 ± 0.3
C1CSSS1 -> [S-]SCC=[SH+] | 70.5 ± 0.4 | 49.1 ± 2.0
NNOC1CC1 -> N=N.OC1CC1 | 30.8 ± 0.5 | -11.4 ± 0.4
B1OCOCS1.C1[C-]2[S+]3NC123 -> C=C1S[NH+]=C1[BH-]1OCOCS1 | -2.9 ± 0.8 | -62.1 ± 0.8
C=C(C#N)OPO -> CC(=O)C#N.O=P | 32.2 ± 0.5 | 29.4 ± 0.5
C=C(C#N)OPO -> C=C1[C]NP(O)O1 | 56.1 ± 0.5 | 7.8 ± 0.5
C=C(C#N)OPO -> C=C1OPOC1=N | 58.3 ± 0.5 | -3.0 ± 0.5
C=C(C#N)OPO -> N#CC1COPO1 | 76.1 ± 0.5 | -3.0 ± 0.5
C=CC1=CCNO1 -> C=CC(=O)C1CN1 | 37.1 ± 2.1 | -23.9 ± 0.5
C=CC1=CCNO1 -> C1=C2ONCC2C1 | 51.0 ± 0.5 | 24.8 ± 0.5
C=CC1=CCNO1 -> C/C=C1/C=CNO1 | 83.1 ± 0.5 | -5.0 ± 0.5
COC[C@H](N)[C@@H](C)CF -> C=C(C)C(N)COC.F | 63.1 ± 0.6 | 10.0 ± 0.6
COC[C@H](N)[C@@H](C)CF -> COC/C=C(/C)CF.N | 66.5 ± 0.6 | 16.4 ± 0.6
COC[C@H](N)[C@@H](C)CF -> CO/C=C\C(C)CF.N | 72.5 ± 0.6 | 12.9 ± 0.6
COC[C@H](N)[C@@H](C)CF -> CO[CH-][C@H]([NH3+])[C@@H](C)CF | 73.5 ± 0.6 | 69.2 ± 0.6
COC[C@H](N)[C@@H](C)CF -> C=O.C[C@@H](CF)[C@H](C)N | 89.5 ± 2.1 | 8.9 ± 0.6
COC[C@H](N)[C@@H](C)CF -> CCCF.COCC=N | 103.1 ± 0.7 | 20.1 ± 0.6
CC(=C=C=O)C1(C)CN1 -> C/N=C(\C)C(C)=C=C=O | 69.7 ± 0.7 | -12.1 ± 0.6
CC(=C=C=O)C1(C)CN1 -> C=C1CN1.CC#CC=O | 73.9 ± 0.6 | 40.5 ± 0.6
CN1C(=O)CCC1=S -> CN1C(=O)CC=C1S | 65.6 ± 0.6 | 19.8 ± 0.6
CN1C(=O)CCC1=S -> CSC1=NC(=O)CC1 | 73.8 ± 0.6 | 12.6 ± 0.6
CN1C(=O)CCC1=S -> CN1C(=S)CC=C1O | 80.7 ± 0.6 | 24.9 ± 0.6
CN1C(=O)CCC1=S -> CNC(=S)CC=C=O | 82.8 ± 0.6 | 35.8 ± 0.6
CN1C(=O)CCC1=S -> C/N=C(\S)CC=C=O | 82.9 ± 0.6 | 47.7 ± 0.6
CN1C(=O)CCC1=S -> CNC(=O)CC=C=S | 90.3 ± 0.6 | 36.1 ± 0.6
CN1C(=O)CCC1=S -> CN1S[C]CCC1=O | 102.0 ± 0.6 | 63.7 ± 0.6
C=NC=C=C=O.NC12O[S+]1[C-]2Cl -> C=[N+]1C=C=C([O-])C(Cl)(C(N)=O)S1 | -5.2 ± 0.8 | -32.9 ± 0.8
C=NC=C=C=O.NC12O[S+]1[C-]2Cl -> N[C@]12CN=CC(=C=O)[C@@]1(Cl)SO2 | 14.3 ± 0.9 | -65.5 ± 0.9
C=NC=C=C=O.NC12O[S+]1[C-]2Cl -> C=N[C@H](C=C=O)[C@@]1(Cl)SOC1=N | 15.2 ± 0.9 | -43.0 ± 0.9
C=NC=C=C=O.NC12O[S+]1[C-]2Cl -> NC1(C/N=C/C#C[O-])O[S+]=C1Cl | 18.9 ± 2.2 | 13.4 ± 2.2
C=NC=C=C=O.NC12O[S+]1[C-]2Cl -> C=N/C=C/C(=O)C1(Cl)SOC1=N | 24.7 ± 0.8 | -48.8 ± 0.9